Lowest calculated barriers found (gas phase, electronic energies; reactants and products apart; machine-learned potential)

**C=[N+](C)[O-].ClCc1ccccc1**
1. CN1C[C@@H]2C=CC(CCl)=C[C@@H]2O1; reaction energy +2.1 ± 0.9 kcal/mol   barrier 26.4 ± 0.9 kcal/mol
2. CN1C[C@@H]2C=C(CCl)C=C[C@@H]2O1; reaction energy +2.1 ± 0.9 kcal/mol   barrier 26.6 ± 0.9 kcal/mol
3. C=[N+]([O-])CC1C=CC=C(CCl)C1; reaction energy +6.9 ± 0.8 kcal/mol   barrier 42.0 ± 0.9 kcal/mol
4. C=[N+]([O-])CC1(CCl)C=CC=CC1; reaction energy +8.2 ± 0.8 kcal/mol   barrier 44.0 ± 0.9 kcal/mol


**C=[N+](C)[O-].[SiH3]CCl**
1. CN(C)O[SiH2]CCl; reaction energy -52.1 ± 0.5 kcal/mol   barrier 12.8 ± 0.5 kcal/mol
2. CN(CCCl)O[SiH3]; reaction energy -43.4 ± 0.5 kcal/mol   barrier 32.3 ± 0.5 kcal/mol
3. CN(O)CC([SiH3])Cl; reaction energy -21.1 ± 0.5 kcal/mol   barrier 38.3 ± 0.5 kcal/mol
4. C=NC.[SiH3]OCCl; reaction energy -52.9 ± 0.5 kcal/mol   barrier 40.0 ± 0.6 kcal/mol


**C=[N+](C)[O-].ClCc1ccc(Cl)cc1**
1. CN1C[C@@H]2C(Cl)=CC=C(CCl)[C@@H]2O1; reaction energy -1.7 ± 1.0 kcal/mol   barrier 22.4 ± 1.0 kcal/mol
2. CN1C[C@@]2(Cl)C=CC(CCl)=C[C@H]2O1; reaction energy +1.1 ± 1.0 kcal/mol   barrier 25.4 ± 0.9 kcal/mol
3. CN(O)Cc1cc(CCl)ccc1Cl; reaction energy -21.9 ± 0.9 kcal/mol   barrier 35.3 ± 1.0 kcal/mol
4. C=[N+]([O-])CC1CC(Cl)=CC=C1CCl; reaction energy +5.1 ± 0.9 kcal/mol   barrier 40.3 ± 1.0 kcal/mol
5. CN(CCl)Oc1ccc(CCl)cc1; reaction energy -15.0 ± 0.9 kcal/mol   barrier 47.2 ± 1.0 kcal/mol